Calculated reactions, lowest barriers found (gas phase, electronic energies; reactants and products apart; closed-shell steps only)

Reactions of CC(C)(N)C1=NCC=CO1
- C=CC=O.CC(C)(N)C#N: activation energy 179 ± 3 kJ/mol, ΔE = 58 ± 3 kJ/mol  (retro-[4+2] cycloaddition)
- C=C(C)C1=NCC=CO1.N: activation energy 288 ± 3 kJ/mol, ΔE = 62 ± 3 kJ/mol  (loss of ammonia)
- CC(C)=C1N=CC=CO1.N: activation energy 341 ± 3 kJ/mol, ΔE = 66 ± 3 kJ/mol  (loss of ammonia)
- CC(C)(N)C1N=CC=CO1: activation energy 365 ± 3 kJ/mol, ΔE = 8 ± 3 kJ/mol  ([1,3] hydrogen shift)
- CC1(C)NC2CCN=C1O2: activation energy 393 ± 3 kJ/mol, ΔE = 90 ± 3 kJ/mol

Reactions of CB(CO)OCC#CCN
- CB(CO)OC=C=[C-]C[NH3+]: activation energy 253 ± 3 kJ/mol, ΔE = 229 ± 3 kJ/mol  ([1,5] hydrogen shift)
- CC1=C(CN)B(CO)OC1: activation energy 307 ± 3 kJ/mol, ΔE = -173 ± 3 kJ/mol
- C=C=C=CN.CB(O)CO: activation energy 307 ± 3 kJ/mol, ΔE = 39 ± 3 kJ/mol
- CB1COC(CN)=CCO1: activation energy 331 ± 3 kJ/mol, ΔE = -114 ± 3 kJ/mol
- C#CCOB(C)CO.C=N: activation energy 334 ± 3 kJ/mol, ΔE = 104 ± 3 kJ/mol
- CB(CO)OC1=C(CN)C1: activation energy 364 ± 9 kJ/mol, ΔE = 72 ± 3 kJ/mol
- CB(CO)OC/C=C1\CN1: activation energy 386 ± 3 kJ/mol, ΔE = 20 ± 3 kJ/mol

Reactions of OOC/C=C\C1CO1
- OC/C=C\C=C\OO: activation energy 204 ± 9 kJ/mol, ΔE = -63 ± 1 kJ/mol
- O.O=C/C=C\C1CO1: activation energy 210 ± 9 kJ/mol, ΔE = -240 ± 1 kJ/mol  (loss of water)

Reactions of C=NCOCO.CCC1NB1C
- C=[N+](C)[B-]1(C)NC1CC.O=CO: activation energy 163 ± 4 kJ/mol, ΔE = -132 ± 4 kJ/mol
- CB1NC1CCCNCOCO: activation energy 356 ± 4 kJ/mol, ΔE = -78 ± 4 kJ/mol  (addition)

Reactions of CC1CC(=O)C=C(N)O1
- C=CC.NC(=O)C=C=O: activation energy 208 ± 3 kJ/mol, ΔE = 117 ± 3 kJ/mol  (retro-[4+2] cycloaddition)
- C=CCC(=O)CC(N)=O: activation energy 235 ± 3 kJ/mol, ΔE = 12 ± 3 kJ/mol
- CC1CC([O-])=CC(=N)[OH+]1: activation energy 252 ± 3 kJ/mol, ΔE = 221 ± 3 kJ/mol  ([1,3] hydrogen shift)
- CC1CC(O)=C=C(N)O1: activation energy 283 ± 3 kJ/mol, ΔE = 183 ± 3 kJ/mol  ([1,3] hydrogen shift)
- C/C=C\C(=O)CC(N)=O: activation energy 326 ± 3 kJ/mol, ΔE = 3 ± 3 kJ/mol
- C=CO/C(N)=C\C(=C)O: activation energy 329 ± 3 kJ/mol, ΔE = 179 ± 3 kJ/mol
- CC1CC(O)=CC(=N)O1: activation energy 339 ± 3 kJ/mol, ΔE = 34 ± 3 kJ/mol  ([1,5] hydrogen shift)

Reactions of CC/C=C\CN[N+](=O)[O-]
- C=CC(CC)O[N+](=N)[O-]: activation energy 184 ± 3 kJ/mol, ΔE = 50 ± 3 kJ/mol  ([3,3] sigmatropic shift)
- CC/C=C\C=N.O=NO: activation energy 221 ± 3 kJ/mol, ΔE = -4 ± 3 kJ/mol
- C=N.CC/C=C\ON=O: activation energy 294 ± 9 kJ/mol, ΔE = 53 ± 3 kJ/mol